Loss of hydrogen sulfide: 10 computed examples (gas phase, electronic energies; products apart; closed-shell steps only; machine-learned potential)

barrier, reaction energy in kcal/mol
C/N=C(/C)NCS>>C=N/C(C)=N\C.S  48 ± 1  20 ± 1
C=C(CO)C(S)(CS)CCC>>C=C(CO)/C(=C/S)CCC.S  70 ± 2  14 ± 1
C#CCC(S)CC>>C#C/C=C/CC.S  68 ± 1  19 ± 1
CC[C@@](C)(S)[C@@H](C)O>>C=C(CC)C(C)O.S  59 ± 1  24 ± 1
C=C(F)SC(S)CCC>>C=C(F)S/C=C/CC.S  68 ± 2  20 ± 1
CC(=C=CN)CS>>C=C(C)C#CN.S  59 ± 1  21 ± 1
CCC1(C)[SH+][B-]1(C)CO>>C=C(CC)B(C)CO.S  49 ± 1  24 ± 1
C=C(F)SC(S)CCC>>C=C(F)S/C=C\CC.S  66 ± 2  20 ± 1
CC(=O)N1COCC1(O)S>>CC(=O)N1COCC1=O.S  36 ± 1  0 ± 1
C=NCC(C)(F)S>>C=N/C=C(\C)F.S  72 ± 1  18 ± 1